Computed reactions and their energies (gas phase, electronic energies; reactants and products apart; closed-shell steps only; machine-learned potential, ±0.8 kcal/mol)

N#Cc1ccc(C(O)(C#N)CC(F)F)cc1
→ N#C/C(=C/C(F)F)c1ccc(C#N)cc1.O: ΔE 12 kcal/mol  (loss of water)
→ N#CC(=O)CC(F)F.N#Cc1ccccc1: ΔE 18 kcal/mol
→ CC(F)F.N#CC(=O)c1ccc(C#N)cc1: ΔE 11 kcal/mol

---

C=CC(=O)C[SiH3].c1ccncc1
→ O=C(C[SiH3])[C@@H]1C[C@@H]2C=C[C@H]1C=N2: ΔE -5 kcal/mol  ([4+2] cycloaddition)
→ [SiH3]CC1=CC[C@@H]2N=CC=C[C@@H]2O1: ΔE 6 kcal/mol  ([4+2] cycloaddition)
→ [SiH3]CC1=CC[C@@H]2C=NC=C[C@@H]2O1: ΔE 7 kcal/mol  ([4+2] cycloaddition)
→ C=C[C@@]1(C[SiH3])O[C@@H]2C=C[C@H]1C=N2: ΔE 21 kcal/mol  ([4+2] cycloaddition)
→ O/C(=C\Cc1ccncc1)C[SiH3]: ΔE -14 kcal/mol  (addition)
→ C=CC(=O)C[SiH2]C1C=CCC=N1: ΔE 1 kcal/mol  (addition)
→ C/C=C(/C[SiH3])Oc1ccccn1: ΔE -12 kcal/mol  (addition)
→ C=C/C(=C/[SiH3])OC1C=NC=CC1: ΔE 30 kcal/mol  (addition)

---

C#[N+][O-].C=CC(C)=O
→ CC(=O)C1CC=NO1: ΔE -45 kcal/mol  ([3+2] cycloaddition)
→ CC1=CCON=CO1: ΔE -20 kcal/mol  ([4+3] cycloaddition)
→ C=CC(C)=O.[C-]#[N+]O: ΔE 15 kcal/mol  (hydrogen shift, carried by another molecule)

---

N#CC1=CSCCC1
→ C=C.C=C(C#N)C=S: ΔE 49 kcal/mol  (retro-[4+2] cycloaddition)
→ C=CCC(C#N)C=S: ΔE 28 kcal/mol
→ CC/C=C(/C#N)C=S: ΔE 21 kcal/mol
→ C=C(C#N)CCC=S: ΔE 23 kcal/mol

---

NCCC(=O)Cl.S=C/C=C1\CN1
→ O=C(Cl)CCNS/C=C/C1CN1: ΔE -15 kcal/mol  (addition)

---

C=CC(=O)CC(F)F.FB(F)F
→ O=C(CC(F)F)C(F)CB(F)F: ΔE 19 kcal/mol
→ C=C(C(=[OH+])CC(F)F)[B-](F)(F)F: ΔE 18 kcal/mol  (addition)

---

CS(=O)C(O)(C#N)CO
→ CSO.N#CC(=O)CO: ΔE 15 kcal/mol
→ C=O.C[S+](O)[C-](O)C#N: ΔE 50 kcal/mol  (loss of formaldehyde)
→ [CH2-][S+](O)C(O)(C#N)CO: ΔE 33 kcal/mol  ([1,3] hydrogen shift)
→ C=S=O.N=C=C(O)CO: ΔE 49 kcal/mol
→ C=O.CS(=O)C(O)=C=N: ΔE 51 kcal/mol  (loss of formaldehyde)

---

C=CC(O)CO.CC1SNN1C
→ CN1NS[C@@H]1CCC[C@H](O)CO: ΔE -23 kcal/mol  (addition)

---

CC(=C=O)C1(CC(C)N)CC1
→ CC1=C([O-])[NH2+]C(C)CC12CC2: ΔE 3 kcal/mol  (ring closure (ring of 6))
→ C[C@@]1(C=O)C[C@@H](N)CC12CC2: ΔE -15 kcal/mol

---

C=CC(=O)CSC.Oc1ccccc1
→ CSCC1=CC[C@@]2(O)C=CC=C[C@H]2O1: ΔE 9 kcal/mol  ([4+2] cycloaddition)

---

CC(C)(O)C#N
→ CC(C)=O.[C-]#[NH+]: ΔE 29 kcal/mol  (loss of acetone)
→ C=C(C)C#N.O: ΔE 12 kcal/mol  (loss of water)
→ C.CC(=O)C#N: ΔE 14 kcal/mol  (loss of methane)
→ CC1(O)CC1=N: ΔE 40 kcal/mol

---

C=CC(=O)C[N+](=O)[O-].CN
→ CNC(C)C(=O)C[N+](=O)[O-]: ΔE -20 kcal/mol  (addition)